Isomers, calculated energies in kJ/mol (gas phase, electronic energies; best shapes found; machine-learned potential)

C#CC(=S)C(C)=O < C#CC1SCC1=O < C#CC(=S)C(=C)O < C#CC(=[SH+])C(=C)[O-] < CC(=O)C1=C=CS1
0, 3 ± 2, 8 ± 2, 154 ± 9, 229 ± 9

C=C1CBN(C)C1=O < C=C1BN(C)C(=O)C1 < CC1=CBN(C)C1=O < CC1=CC(=O)N(C)B1 < CN1B[C@@H]2C[C@@H]2C1=O < C/N=B/[C@@H]1C[C@@H]1C=O < CNBC1CC1=C=O < CN1BC2CC2=C1O < CC1C=BN(C)C1=O
0, 2 ± 2, 3 ± 2, 10 ± 2, 31 ± 2, 168 ± 2, 204 ± 2, 256 ± 2, 269 ± 2